Computed reactions and their energies (electronic energies, gas phase; reactants and products apart; closed-shell steps only; machine-learned potential)

**C=CC(=C)SN(C)C**

| product | reaction energy (kcal/mol) | kind |
|---|---|---|
| C=CC(C)=S.C=NC | 5 ± 1 |  |
| C=C1SN(C)CC1C | -18 ± 1 |  |

* * *

**CCC(C)COCN**

| product | reaction energy (kcal/mol) | kind |
|---|---|---|
| C=N.CCC(C)CO | 19 ± 1 |  |
| C=O.CCC(C)CN | 16 ± 1 | loss of formaldehyde |
| CCC(C)C.NC=O | -12 ± 1 |  |
| CCC(CO)CCN | -1 ± 1 |  |
| C[C@H](CN)[C@H](C)CO | -5 ± 1 |  |

* * *

**C[Si@]1(F)N=C(F)C[C@]1(N)O**

| product | reaction energy (kcal/mol) | kind |
|---|---|---|
| C[Si]1(F)N=C(F)CC1=O.N | 12 ± 1 | loss of ammonia |

* * *

**C=C1OCN(S)P1F**

| product | reaction energy (kcal/mol) | kind |
|---|---|---|
| C/C(OCN=S)=P\F | 42 ± 2 |  |
| C=NP(F)C(=O)CS | -3 ± 1 |  |
| C=NP(F)C(=C)OS | 24 ± 1 |  |
| C#CP(F)N(S)CO | 23 ± 1 |  |
| C/C(O/C=N/S)=P\F | 22 ± 1 |  |

* * *

**C=CC1SCC(=C=O)SS1**

| product | reaction energy (kcal/mol) | kind |
|---|---|---|
| C=CC([S-])SCC(=S)C#[O+] | 46 ± 2 | ring opening |
| C=CC1SCC(=S)C(=O)S1 | 0 ± 1 | [1,3] shift of a group |
| C=CC(=S)SCC(=S)C=O | 9 ± 1 |  |
| C/C=C/SSC(=C=O)C=S | 5 ± 1 |  |
| C[C@H]1C(=O)C2=CS[C@@H]1SS2 | 22 ± 1 |  |

* * *

**C/N=C/N(C)O.SC1=COCO1**

| product | reaction energy (kcal/mol) | kind |
|---|---|---|
| C=N[C@H](N(C)O)[C@@]1(S)COCO1 | -14 ± 1 | addition |